Calculated reactions, lowest barriers found (gas phase, no zero-point energy; reactants and products apart; machine-learned potential)

Start: C1=CB2CC2C1
- B1C=CCC=C1: ΔE = -36.7 ± 0.4 kcal/mol, barrier 38.3 ± 0.4 kcal/mol
- B1=CCC=CC1: ΔE = -0.9 ± 0.5 kcal/mol, barrier 45.5 ± 0.4 kcal/mol
- B1=CCCC=C1: ΔE = +4.5 ± 0.5 kcal/mol, barrier 46.2 ± 0.4 kcal/mol
- B1=CC=CCC1: ΔE = +0.1 ± 0.5 kcal/mol, barrier 49.2 ± 0.4 kcal/mol
- C=C1BC=CC1: ΔE = -29.2 ± 0.4 kcal/mol, barrier 59.3 ± 0.5 kcal/mol

Start: NCC/N=C/CS
- NCCNC1CS1: ΔE = +4.2 ± 0.5 kcal/mol, barrier 27.2 ± 0.5 kcal/mol
- C=N.C=NCCS: ΔE = +26.7 ± 0.5 kcal/mol, barrier 56.1 ± 0.5 kcal/mol
- C=C/N=C/CS.N: ΔE = +12.5 ± 0.5 kcal/mol, barrier 64.7 ± 0.5 kcal/mol
- NCCN/C=C\S: ΔE = +2.8 ± 0.5 kcal/mol, barrier 66.4 ± 0.5 kcal/mol
- C=C/N=C/CN.S: ΔE = +19.5 ± 0.5 kcal/mol, barrier 73.1 ± 2.1 kcal/mol

Start: N#CSNCl.O=C=CP(O)S
- N=C(OP(S)C=C=O)SNCl: ΔE = -15.9 ± 0.8 kcal/mol, barrier 45.7 ± 0.8 kcal/mol

Start: C[C@@H](CC#CN)[C@@H](N)F
- CC(C=N)CC#CN.F: ΔE = +17.1 ± 0.6 kcal/mol, barrier 42.6 ± 0.6 kcal/mol
- C/C(=C\N)CC#CN.F: ΔE = +18.4 ± 0.6 kcal/mol, barrier 48.0 ± 0.6 kcal/mol
- C[C@H]1C[C@H]([C]N)N[C@H]1F: ΔE = +2.8 ± 0.6 kcal/mol, barrier 58.8 ± 0.6 kcal/mol
- C[C@H]1C[C@@H]([C]N)N[C@H]1F: ΔE = +3.6 ± 0.6 kcal/mol, barrier 61.0 ± 0.7 kcal/mol
- C/C=C(\N)F.C=C=CN: ΔE = +26.6 ± 0.6 kcal/mol, barrier 67.5 ± 0.6 kcal/mol
- C[C@@H](CC=C=N)[C@@H](N)F: ΔE = -10.4 ± 0.6 kcal/mol, barrier 75.1 ± 0.6 kcal/mol
- C[C@H]1CC=C(N)N[C@H]1F: ΔE = -36.6 ± 0.6 kcal/mol, barrier 81.8 ± 0.6 kcal/mol
- NC1=CC[C@@H]([C@@H](N)F)C1: ΔE = -33.6 ± 0.6 kcal/mol, barrier 82.5 ± 2.1 kcal/mol

Start: CB1S[C@@H](N)CS[C@@H]1N=O
- CB1SC(N)=CSC1NO: ΔE = -7.0 ± 0.7 kcal/mol, barrier 46.9 ± 0.8 kcal/mol
- CB(S)C(N=O)SCC=N: ΔE = +14.7 ± 0.7 kcal/mol, barrier 48.0 ± 0.7 kcal/mol
- CSC(N=O)B(C)SC=N: ΔE = +17.5 ± 0.7 kcal/mol, barrier 114.8 ± 0.7 kcal/mol

Start: CCC1NP1
- CC/C=[NH+]/[PH-]: ΔE = +13.5 ± 0.4 kcal/mol, barrier 28.9 ± 0.3 kcal/mol
- CC/C=[NH+]\[PH-]: ΔE = +10.8 ± 0.4 kcal/mol, barrier 31.9 ± 0.4 kcal/mol
- CCC(=N)P: ΔE = -2.9 ± 0.3 kcal/mol, barrier 57.1 ± 2.0 kcal/mol
- C/C=C/PN: ΔE = -10.5 ± 0.3 kcal/mol, barrier 83.6 ± 0.4 kcal/mol